Computed reactions, easiest found (gas phase, electronic energies; closed-shell steps only; machine-learned potential, ±0.5 kcal/mol)

Reactions of NC#CC1([SiH3])CC1

| product | reaction energy (kcal/mol) | barrier (kcal/mol) |
|---|---|---|
| N[C]C1[SiH2]C12CC2 | 27 | 62 |
| N=C=CC1([SiH3])CC1 | -10 | 74 |
| CCC([SiH3])=C=C=N | -5 | 78 |
| [SiH3][NH2+]C#C[C-]1CC1 | 53 | 86 |